Computed reactions and their energies (electronic energies, gas phase; products apart; ±2 kJ/mol)

C/N=C1/C=C=CCO1
→ C#CC=C.CN=C=O: ΔE = -65 kJ/mol  (retro-[4+2] cycloaddition)
→ C/N=C1/C=C2CC2O1: ΔE = 23 kJ/mol
→ C=NC12C=C1CCO2: ΔE = 70 kJ/mol

---

O=C1C[C@@]2(O1)O[C@H]2F
→ O=C1CC(C(=O)F)O1: ΔE = -125 kJ/mol